Computed reactant, transition state and product (gas phase, electronic energies; machine-learned potential, ±0.7 kcal/mol)

C[C@H]1C[C@H](S)O[C@@H](CCl)O1 → C[C@@H](CC=S)O[C@@H](O)CCl

Reactant (Å):
C 1.693 -1.811 0.874
C 0.532 -1.051 0.285
C -0.545 -0.724 1.309
C -1.586 0.213 0.707
S -2.684 -0.752 -0.397
O -0.970 1.306 0.059
C 0.038 0.918 -0.852
C 0.633 2.202 -1.371
Cl 1.701 1.885 -2.754
O 1.042 0.179 -0.228
H 2.141 -1.237 1.684
H 2.450 -1.988 0.113
H 1.357 -2.769 1.267
H 0.094 -1.616 -0.546
H -0.074 -0.212 2.149
H -1.024 -1.632 1.677
H -2.209 0.654 1.479
H -3.521 0.260 -0.647
H -0.413 0.327 -1.658
H -0.159 2.864 -1.704
H 1.220 2.673 -0.589

Transition state (Å), 42.7 kcal/mol above it:
C 1.747 -1.742 0.814
C 0.508 -1.049 0.309
C -0.512 -0.789 1.396
C -1.685 0.034 0.910
S -2.891 -0.664 -0.201
O -1.200 1.204 -0.028
C -0.081 0.831 -0.914
C 0.399 2.131 -1.502
Cl 1.523 1.811 -2.836
O 0.916 0.236 -0.198
H 2.213 -1.153 1.602
H 2.464 -1.873 0.006
H 1.487 -2.720 1.215
H 0.050 -1.611 -0.510
H -0.011 -0.268 2.214
H -0.915 -1.728 1.777
H -2.130 0.607 1.718
H -2.141 0.870 -0.602
H -0.503 0.157 -1.666
H -0.440 2.695 -1.899
H 0.918 2.709 -0.745

Product (Å), at 11.9 kcal/mol:
C 1.167 -1.670 0.032
C -0.074 -0.836 0.290
C -0.558 -0.995 1.714
C -1.930 -0.492 2.033
S -3.033 0.123 1.024
O -1.196 1.596 -1.389
C 0.065 1.016 -1.195
C 1.070 2.115 -1.441
Cl 2.717 1.448 -1.537
O 0.219 0.550 0.115
H 1.951 -1.391 0.735
H 1.544 -1.500 -0.975
H 0.948 -2.732 0.146
H -0.876 -1.125 -0.397
H 0.149 -0.496 2.385
H -0.536 -2.052 2.000
H -2.198 -0.586 3.084
H -1.828 1.086 -0.865
H 0.222 0.191 -1.900
H 0.855 2.612 -2.382
H 1.038 2.824 -0.621

Bond lengths, start to saddle to product (Å; atoms in order): C4–O6 1.41, 1.58, 4.08; S5–H18 1.34, 1.75, 2.44; O6–H18 2.85, 1.15, 0.97